Easiest reactions found, calculated (gas phase, electronic energies; products apart; closed-shell steps only; machine-learned potential)

NCC1(OCF)CCCOC1
* NCC1=CCCOC1.OCF, Ea = 2.82 ± 0.03 eV, ΔE 0.86 ± 0.03 eV
* N/C=C1/CCCOC1.OCF, Ea = 2.86 ± 0.03 eV, ΔE 0.73 ± 0.03 eV
* C=CCC(CN)(CO)OCF, Ea = 3.72 ± 0.03 eV, ΔE 0.52 ± 0.03 eV
* CCCOC/C(=C/N)OCF, Ea = 4.17 ± 0.09 eV, ΔE 0.70 ± 0.03 eV

CC1(C)CCC(S)N2NN21
* CC1(C)CCC([S-])[NH+]2NN21, Ea = 1.29 ± 0.03 eV, ΔE 1.03 ± 0.03 eV
* CC1(C)CCC(S)N=[NH+][N-]1, Ea = 1.61 ± 0.09 eV, ΔE -0.68 ± 0.03 eV
* CC1(C)CCC(S)[NH+]2[N-]N21, Ea = 2.67 ± 0.03 eV, ΔE 1.36 ± 0.03 eV
* CC1(C)CCC(S)N2[N-][NH+]21, Ea = 2.69 ± 0.03 eV, ΔE 1.33 ± 0.03 eV